Calculated reaction energies (gas phase, no zero-point energy; relative to separate molecules; products apart, ions in contact; machine-learned potential)

{
 "reactant": "C=COC.CC(=O)Nc1ccncc1",
 "reactions_kj_mol": [
  {
   "product": "CO[C@H](C)[C@@H]1C=NC=C/C1=N\\C(C)=O",
   "reaction_energy": 48,
   "error": 4,
   "type": "addition"
  }
 ]
}


{
 "reactant": "C=COC.CC(=O)NF",
 "reactions_kj_mol": [
  {
   "product": "COC(C)N(F)C(C)=O",
   "reaction_energy": -103,
   "error": 3,
   "type": "addition"
  },
  {
   "product": "C=C(NF)OC(C)OC",
   "reaction_energy": 5,
   "error": 3,
   "type": "addition"
  },
  {
   "product": "COCCO/C(C)=N\\F",
   "reaction_energy": -25,
   "error": 3,
   "type": "addition"
  },
  {
   "product": "C=C(NF)OCCOC",
   "reaction_energy": 47,
   "error": 3,
   "type": "addition"
  }
 ]
}


{
 "reactant": "CC(=O)NNC(C)=O.CN",
 "reactions_kj_mol": [
  {
   "product": "CC(=O)N/N=C(/C)[O-].C[NH3+]",
   "reaction_energy": 16,
   "error": 3,
   "type": "hydrogen transfer between molecules"
  },
  {
   "product": "CC(=O)[NH+](C)/N=C(/C)[O-].N",
   "reaction_energy": 66,
   "error": 3
  }
 ]
}


{
 "reactant": "CC(=O)NC(=O)O.CN",
 "reactions_kj_mol": [
  {
   "product": "CNC(C)(O)NC(=O)O",
   "reaction_energy": -25,
   "error": 3,
   "type": "addition"
  }
 ]
}


{
 "reactant": "CC(N)=O.CN",
 "reactions_kj_mol": [
  {
   "product": "CNC(C)(N)O",
   "reaction_energy": 3,
   "error": 2,
   "type": "addition"
  },
  {
   "product": "CC(=O)CN.N",
   "reaction_energy": 29,
   "error": 2
  }
 ]
}


{
 "reactant": "CN.NC(=O)CF",
 "reactions_kj_mol": [
  {
   "product": "CNC(N)(O)CF",
   "reaction_energy": 4,
   "error": 2,
   "type": "addition"
  },
  {
   "product": "CNC(=O)CF.N",
   "reaction_energy": -24,
   "error": 2
  },
  {
   "product": "NCC(N)(O)CF",
   "reaction_energy": -4,
   "error": 2,
   "type": "addition"
  }
 ]
}


{
 "reactant": "CC(=O)NCO.CN",
 "reactions_kj_mol": [
  {
   "product": "C=O.CC(=N)O.CN",
   "reaction_energy": 127,
   "error": 2,
   "type": "loss of formaldehyde"
  },
  {
   "product": "CNC(C)(O)NCO",
   "reaction_energy": 22,
   "error": 2,
   "type": "addition"
  },
  {
   "product": "C/C(O)=N/CO.CN",
   "reaction_energy": 58,
   "error": 2
  },
  {
   "product": "CNC(C)=O.NCO",
   "reaction_energy": -1,
   "error": 2
  }
 ]
}


{
 "reactant": "CC(=O)NCC(N)=O.CN",
 "reactions_kj_mol": [
  {
   "product": "CNC(N)(O)CNC(C)=O",
   "reaction_energy": 1,
   "error": 3,
   "type": "addition"
  },
  {
   "product": "CNC(=O)CNC(C)=O.N",
   "reaction_energy": -23,
   "error": 3
  }
 ]
}